Lowest calculated barriers found (gas phase, no zero-point energy; products apart; from a machine-learned potential)

{"reactant": "CC(O)(Cl)C1=NC1", "reactions_ev": [{"product": "CC(=O)C1=NC1.Cl", "reaction_energy": 0.41, "barrier": 1.45, "error": 0.02, "type": "loss of hydrogen chloride"}, {"product": "CC#N.CC(=O)Cl", "reaction_energy": -1.63, "barrier": 1.87, "error": 0.02}, {"product": "C=C(O)C1=NC1.Cl", "reaction_energy": 0.66, "barrier": 1.93, "error": 0.02, "type": "loss of hydrogen chloride"}, {"product": "CC1(O)N=C1CCl", "reaction_energy": -0.09, "barrier": 2.16, "error": 0.02}, {"product": "CC(O)(Cl)CC#N", "reaction_energy": -1.84, "barrier": 2.39, "error": 0.1}, {"product": "C/C(O)=C1C=N/1.Cl", "reaction_energy": 1.44, "barrier": 2.74, "error": 0.09, "type": "loss of hydrogen chloride"}, {"product": "C.O=C(Cl)C1=NC1", "reaction_energy": 0.54, "barrier": 3.98, "error": 0.02, "type": "loss of methane"}]}